Easiest reactions found, calculated (gas phase, no zero-point energy; closed-shell steps only; from a machine-learned potential, ±3 kJ/mol)

C=C1COC(=O)C(C)N1

| product | barrier (kJ/mol) | reaction energy (kJ/mol) | kind |
|---|---|---|---|
| C=CC(=O)OCC(C)=N | 255 | 21 |  |
| CC1=NC(C)C(=O)OC1 | 272 | -28 | [1,3] hydrogen shift |
| CC=C1OCC(=N)CO1 | 287 | 108 | [3,3] sigmatropic shift |
| C=C1COC(O)=C(C)N1 | 306 | 74 | [1,3] hydrogen shift |
| C=C1[CH-]OC(=O)C(C)[NH2+]1 | 334 | 254 | hydrogen shift |
| C=CC(=O)OCC(=C)N | 363 | 32 |  |
| C=C=NC(C)C(=O)CO | 487 | 118 |  |